Ring opening, calculated barrier and reaction energy (gas phase, electronic energies; closed-shell steps only; from a machine-learned potential)

barrier, reaction energy in kcal/mol
COC1OC=C1O>>CO/C=C(\O)C=O  17 ± 1  -33 ± 1
CC1C=CN1N>>C/C=C\C=N\N  22 ± 1  -24 ± 1
C/C=C(/C)N1NN1C>>C/C=C(/C)[N-]/[NH+]=N\C  27 ± 2  -27 ± 1
CCC(=S)N(O)C1C=CC1>>C=C/C=C/N(O)C(=S)CC  28 ± 1  -11 ± 1
NSC1=CCC1=O>>C=CC(=C=O)SN  29 ± 1  -2 ± 1
N=C[C@@]12CO[C@@H]1C(=O)S2>>N=CC1=[S+]C([O-])=COC1  30 ± 2  19 ± 2
C=CC(C)N1CC=N1>>C=C/N=N/C(C)C=C  31 ± 1  -10 ± 1
C#CC1(C#CC)CC(C)=C1C>>C#C/C(C#CC)=C(/C)C(=C)C  35 ± 1  -8 ± 1
CCC1=CCC12CO2>>C=C/C(CC)=C1\CO1  36 ± 1  -1 ± 1
CCC(=C=C1CN1CC)C#N>>C=[N+]([C-]=C=C(C#N)CC)CC  38 ± 2  15 ± 1
CCC1=CC(C)NN1>>C/C=C\[C-](CC)[NH+]=N  46 ± 1  23 ± 1
C[C@@]12CCC[C@@H]1N2>>CC1=[NH+][CH-]CCC1  59 ± 2  22 ± 1